Computed reactions and their energies (gas phase, no zero-point energy; reactants and products apart)

Start: N=C1CC(=S)C1(O)F

| product | reaction energy (kcal/mol) |
|---|---|
| N=C1CC1(S)C(=O)F | -3.2 ± 0.6 |
| F.N=C1CC(=S)C1=O | 9.8 ± 0.6 |
| [NH+]#CC/C([S-])=C(\O)F | 36.9 ± 2.1 |
| NC1=CC(=S)C1(O)F | -14.2 ± 0.6 |
| CC(=S)C(O)(F)C#N | -19.1 ± 0.6 |


Start: C=NOC(=O)CC1CC1

| product | reaction energy (kcal/mol) |
|---|---|
| C#N.O=C(O)CC1CC1 | -32.9 ± 0.6 |
| C=CCCC(=O)ON=C | -6.2 ± 0.6 |
| C=NOC(=O)CC(=C)C | -8.4 ± 0.6 |
| C=NO.O=C=CC1CC1 | 33.5 ± 0.6 |
| CN=O.O=C=CC1CC1 | 46.4 ± 0.6 |


Start: C#C/C=N\OC(=O)CC(=O)OC

| product | reaction energy (kcal/mol) |
|---|---|
| COC(=O)CC(=O)C=C=CN=O | 17.5 ± 0.8 |
| C#CC#N.COC(=O)CC(=O)O | -34.2 ± 0.8 |


Start: N=C1CCNO1.O=C1ON2CNN12

| product | reaction energy (kcal/mol) |
|---|---|
| N=C1CCN(C2(O)ON3CNN32)O1 | 2.9 ± 0.9 |


Start: NC1NCC=C=C1O

| product | reaction energy (kcal/mol) |
|---|---|
| NC1NCC=CC1=O | -47.9 ± 0.6 |
| C#C/C(O)=C/N.C=N | 14.0 ± 0.6 |
| N=CNCCC#CO | -6.7 ± 0.6 |
| N=CNCC=C=CO | -11.8 ± 0.6 |
| N=CC(O)=C=CCN | -9.9 ± 0.6 |


Start: O=C(CF)O/N=C/CCO

| product | reaction energy (kcal/mol) |
|---|---|
| N#CCCO.O=C(O)CF | -35.5 ± 0.7 |
| C/C=N/OC(=O)CF.C=O | 17.9 ± 0.7 |